Calculated relative energies of isomers, kJ/mol (gas phase, electronic energies; best shapes found; machine-learned potential)

CC1C=NOC1=S  0
C/C=C1/C=NOS1  75 ± 2
C=CC(=S)/C=N/O  83 ± 2
C=CC(=S)/C=N\O  100 ± 2
CC1C=[N+]([O-])C1=S  149 ± 2
CC1S/C1=C/N=O  163 ± 2
CC1C(=S)/C1=N\O  219 ± 2
C/C=C(/[S-])C=[N+]=O  222 ± 9
C[C@H]1C(=S)[C@H]1N=O  232 ± 2

C=C1C(O)OCCC1(C)C  0
C/C(=C/O)C(C)(C)CC=O  21 ± 2
C/C(=C\O)C(C)(C)CC=O  22 ± 2
C=C(C=O)C(C)(C)CCO  23 ± 2
CC1(C)CCO[C@H]2O[C@]21C  27 ± 2
CC1(C)[C@H]2CO[C@H](O)[C@]21C  28 ± 2

CBC=C=CCO  0
C#CC(BC)CO  30 ± 2
CB1C/C1=C\CO  41 ± 2

NC(F)C/N=C/[SiH3]  0
NC(CF)/N=C/[SiH3]  23 ± 2
NC(CF)NC=[SiH2]  97 ± 2